Substituent effects on [R]C=CC with hydroxylamine (addition), calculated (gas phase, electronic energies; relative to separate molecules; closed-shell steps only; lowest routes found; machine-learned potential, ±0.6 kcal/mol)

R = dimethylamino: C/C=C/N(C)C.NO → CCC(NO)N(C)C

barrier, reaction energy (kcal/mol)
R = dimethylamino, 46.8, -18.5
R = acetyl, 51.6, -18.3
R = methylsulfonyl, 54.1, -20.4
R = chloromethyl, 54.8, -21.9
R = H, 55.0, -20.4